Easiest reactions found, calculated (gas phase, no zero-point energy; reactants and products apart; closed-shell steps only; from a machine-learned potential)

Reactions of FC1=C(S)CO1.NC(N)N1CS1

| product | barrier (kcal/mol) | reaction energy (kcal/mol) | kind |
|---|---|---|---|
| N[C@@H](N[C@@]1(F)OC[C@@H]1S)N1CS1 | 37.4 ± 0.8 | -35.9 ± 0.8 | addition |


Reactions of C#CC12CN1S2.FC1=CN=[PH]=C1F

| product | barrier (kcal/mol) | reaction energy (kcal/mol) | kind |
|---|---|---|---|
| C=C([C@@H]1N=PC(F)=C1F)[C@@]12CN1S2 | 18.7 ± 0.9 | -38.9 ± 0.9 | addition |
| FC1=CN2P[C@@]1(F)C=C2[C@@]12CN1S2 | 27.1 ± 0.9 | -18.8 ± 0.9 | [3+2] cycloaddition |
| F[C@@]12C=C=C3CN3S[C@]1(F)PN=C2 | 33.7 ± 0.9 | -26.1 ± 0.9 |  |


Reactions of C=C=C(Br)C(O)S

| product | barrier (kcal/mol) | reaction energy (kcal/mol) | kind |
|---|---|---|---|
| C=C=C(Br)C=S.O | 41.0 ± 0.5 | 9.2 ± 0.5 | loss of water |
| CC#CBr.OC=S | 41.6 ± 0.5 | 14.2 ± 0.5 |  |
| C=C=C(Br)C=O.S | 45.7 ± 0.5 | 9.4 ± 0.5 | loss of hydrogen sulfide |
| CC#CBr.O=CS | 46.7 ± 0.5 | 13.2 ± 0.5 |  |
| C#C/C(Br)=C\O.S | 57.2 ± 0.5 | 16.6 ± 0.5 | loss of hydrogen sulfide |
| C=C=C(O)C(S)Br | 74.4 ± 0.5 | 0.7 ± 0.5 |  |


Reactions of CC(=S)C1=CCN1

| product | barrier (kcal/mol) | reaction energy (kcal/mol) | kind |
|---|---|---|---|
| C=CC(=N)C(C)=S | 32.1 ± 0.5 | -14.6 ± 0.5 | ring opening |


Reactions of C=C(O)/C=C(/C)CO

| product | barrier (kcal/mol) | reaction energy (kcal/mol) | kind |
|---|---|---|---|
| CC(=C/O)/C=C(\C)O | 39.7 ± 0.3 | -6.5 ± 0.3 | [1,5] hydrogen shift |
| CC1(CO)C=C(O)C1 | 44.9 ± 0.3 | 7.4 ± 0.3 | ring closure (ring of 4) |
| CC1=CC(C)(O)OC1 | 48.0 ± 0.3 | -16.2 ± 0.3 |  |
| C=C(C)/C=C(/O)CO | 66.6 ± 0.3 | 1.7 ± 0.3 | [1,5] shift of a group |
| C/C(=C\O)[C@@H]1C[C@H]1O | 70.8 ± 0.3 | 11.9 ± 0.3 |  |
| C#C/C=C(/C)CO.O | 86.1 ± 0.3 | 29.3 ± 0.3 | loss of water |


Reactions of CCC1(C)CP(C)N1C

| product | barrier (kcal/mol) | reaction energy (kcal/mol) | kind |
|---|---|---|---|
| C/N=P\C.C=C(C)CC | 62.2 ± 2.1 | 27.5 ± 0.6 | retro-[2+2] cycloaddition |


Reactions of CCc1cc2c(o1)BCO2

| product | barrier (kcal/mol) | reaction energy (kcal/mol) | kind |
|---|---|---|---|
| C[C@@H]1[C@H]2OC3=C(OCB3)[C@@H]12 | 77.9 ± 2.1 | 27.5 ± 0.7 |  |


Reactions of CCC(N)(C(C)=N)C1(Cl)C=C1

| product | barrier (kcal/mol) | reaction energy (kcal/mol) | kind |
|---|---|---|---|
| C=C1N[C@@H]2C[C@]2(Cl)[C@]1(N)CC | 41.4 ± 0.8 | -28.4 ± 0.8 |  |
| CC/C(N)=C(\C)NC1C=C1Cl | 46.2 ± 0.8 | 11.9 ± 0.8 | [3,3] sigmatropic shift |
| CCC(=N)C(C)=N.ClC1=CC1 | 56.9 ± 0.8 | 21.8 ± 0.8 |  |
| CC=N.CCC(=N)C1(Cl)C=C1 | 100.6 ± 0.8 | 20.1 ± 0.8 |  |
| C.CCC(N)(C#N)C1(Cl)C=C1 | 101.5 ± 0.8 | 5.1 ± 0.8 | loss of methane |
| CC.CC(=N)C(=N)C1(Cl)C=C1 | 108.1 ± 0.8 | 18.0 ± 0.8 | loss of ethane |


Reactions of CCCC(=N)C(O)CO

| product | barrier (kcal/mol) | reaction energy (kcal/mol) | kind |
|---|---|---|---|
| C=O.CCC/C(N)=C/O | 48.1 ± 0.6 | 27.4 ± 0.6 | loss of formaldehyde |
| CCCC=N.O=CCO | 101.2 ± 0.6 | 22.6 ± 0.6 |  |
| C=O.CCCC(=N)CO | 105.8 ± 0.6 | 24.3 ± 0.6 | loss of formaldehyde |
| CCCC(=N)C=O.CO | 106.0 ± 0.6 | 22.4 ± 0.6 | loss of methanol |


Reactions of BrC(Br)C1CC1.O=C=C=CCS

| product | barrier (kcal/mol) | reaction energy (kcal/mol) | kind |
|---|---|---|---|
| O=C=C1CC[C@@H](C(Br)Br)[C@@H]1CS | 65.1 ± 1.0 | -60.0 ± 0.9 |  |


Reactions of C=C1CCC12CC(F)=NN2

| product | barrier (kcal/mol) | reaction energy (kcal/mol) | kind |
|---|---|---|---|
| C=C(F)[N-]/[NH+]=C1/CCC1=C | 56.8 ± 0.8 | 28.0 ± 0.7 | ring opening |
| C=C(F)[N-]/[NH+]=C1\CCC1=C | 57.8 ± 0.7 | 28.6 ± 0.7 | ring opening |
| N=NC1(F)CC2=C(CC2)C1 | 65.7 ± 0.7 | 16.3 ± 0.7 | [3,3] sigmatropic shift |
| C=C(CC)C1=NN=C(F)C1 | 86.8 ± 0.7 | -15.3 ± 0.7 |  |


Reactions of CC=C=NCOC(C)O

| product | barrier (kcal/mol) | reaction energy (kcal/mol) | kind |
|---|---|---|---|
| C=N/C=C\C.CC(=O)O | 40.3 ± 0.6 | -17.8 ± 0.6 | loss of acetic acid |
| C=N/C=C/C.CC(=O)O | 40.5 ± 0.6 | -17.8 ± 0.6 | loss of acetic acid |
| C=N/C(O)=C/C.CC=O | 46.2 ± 0.7 | 2.6 ± 0.6 | loss of acetaldehyde |
| CC=C=NCO.CC=O | 48.5 ± 0.6 | 14.4 ± 0.6 | loss of acetaldehyde |
| C[C@@H]1[C@H]2C[C@H](O)OCN12 | 79.5 ± 0.6 | -8.9 ± 0.6 |  |